Isomers, calculated energies in kcal/mol (gas phase, electronic energies; best shapes found; machine-learned potential)

CC(N)/C(=N\S)N(C)N ≈ C[C@H]1NSN[C@@H]1N(C)N < CC(=N)C(NS)N(C)N < C[C@@H](N)[C@H](N=S)N(C)N
0, 0, 2 ± 2, 22 ± 2

---

CN(C)CC=C=CS(C)(=O)=O < C[N+]1(C)CC=CC1=S(C)(=O)[O-] < CN(C)CC1C=C=S(C)(=O)O1 < CN(C)CC#CC=S(C)(=O)O < C=S(=O)(O)C=C=CCN(C)C
0, 3 ± 1, 32 ± 1, 38 ± 1, 47 ± 1

---

C[C@@H]1C=C[C@H](C)C1 < C/C=C/C(C)=C/C < C/C=C/[C@@H]1C[C@H]1C < CC=C=CC(C)C
0, 11 ± 1, 22 ± 1, 27 ± 1

---

CC1=NCC/C(=C/CF)O1 < CC1=NCC/C(=C\CF)O1 < CC(=O)NCC=C=CCF < C=C/C(=C/CF)OC(C)=N < CC(=O)N1CC1/C=C\CF < C/C(O)=N\CC=C=CCF
0, 1 ± 1, 13 ± 1, 16 ± 1, 21 ± 1, 27 ± 1